Computed reactions, easiest found (electronic energies, gas phase; products apart)

Reactions of CS/C(=N\O)C(C)[SiH3]
  CC([SiH3])C#[N+][O-].CS   barrier 187 ± 2 kJ/mol, reaction energy 131 ± 2 kJ/mol  (loss of methanethiol)
  CS/C(=[NH+]\[O-])C(C)[SiH3]   barrier 233 ± 2 kJ/mol, reaction energy 46 ± 2 kJ/mol  ([1,2] hydrogen shift)
  CS/C(NO)=C(/C)[SiH3]   barrier 261 ± 2 kJ/mol, reaction energy 51 ± 2 kJ/mol  ([1,3] hydrogen shift)
  C.CC([SiH3])C(=S)N=O   barrier 296 ± 9 kJ/mol, reaction energy 139 ± 2 kJ/mol  (loss of methane)
Reactions of C=CC1C=C1[C]O
  C#CCC=C.[C-]#[O+]   barrier 119 ± 1 kJ/mol, reaction energy -282 ± 1 kJ/mol  (loss of carbon monoxide)
  C/C=C/C=C=C=O   barrier 124 ± 1 kJ/mol, reaction energy -315 ± 1 kJ/mol
  C=CC1CC1=C=O   barrier 146 ± 2 kJ/mol, reaction energy -280 ± 1 kJ/mol  ([1,4] hydrogen shift)
  CC1[C@@H]2C(=C=O)[C@@H]12   barrier 149 ± 1 kJ/mol, reaction energy -190 ± 1 kJ/mol
  O[C]C1=CC=CC1   barrier 228 ± 1 kJ/mol, reaction energy -227 ± 1 kJ/mol  ([1,3] shift of a group)
Reactions of CC1NCCN1O
  CC1N=CCN1.O   barrier 229 ± 2 kJ/mol, reaction energy -109 ± 2 kJ/mol  (loss of water)
  CC1(O)NCCN1   barrier 262 ± 2 kJ/mol, reaction energy -163 ± 2 kJ/mol
  CC1=NCCN1.O   barrier 263 ± 2 kJ/mol, reaction energy -149 ± 2 kJ/mol  (loss of water)
  C=CN(O)CCN   barrier 313 ± 2 kJ/mol, reaction energy 61 ± 2 kJ/mol
  C[C@@H]1NC[C@H](O)N1   barrier 352 ± 2 kJ/mol, reaction energy -141 ± 2 kJ/mol
  CCNC(C)N=O   barrier 423 ± 2 kJ/mol, reaction energy 62 ± 2 kJ/mol
Reactions of CC(N)/C=C/C=S
  C[C@@]1(N)C[C@H]1C=S   barrier 204 ± 2 kJ/mol, reaction energy 31 ± 2 kJ/mol
  CC([NH3+])/[C-]=C/C=S   barrier 276 ± 2 kJ/mol, reaction energy 264 ± 2 kJ/mol  ([1,3] hydrogen shift)